Isomers by computed energy, kJ/mol (gas phase, no zero-point energy; best shapes found; machine-learned potential, ±2 kJ/mol)

O=c1sc(=O)n(O)s1  0
O=c1soc(=S)n1O  29
O=c1so/c(=N/O)s1  62
N#COSC(=O)SO  67
O=N[C@@]12OS[C@]1(O)S2  318

Cc1ncc(CC#N)n1C  0
Cn1[c-][n+](C)cc1CC#N  144
C/N=C1\C(CC#N)=CN1C  234

O=C(O)CCCc1ccccc1  0
O=C(O)[C@@H]1CCC2=CCC=C[C@@H]21  86
OC1(O)CCC=C2C=CC=CC21  136
O=C1CCC[C@@H]2C=CC=C[C@H]2O1  137
O=C(O)CC[C@H]1[C@@H]2C=CC=C[C@@H]21  152
O=C(O)CC1CC12C=CCC=C2  170
O[C@@H]1CCC=C2C=CC=C[C@H]2O1  205

C=C1NCCC1C(=O)O  0
NCCc1ccoc1O  59
C#CC(CCN)C(=O)O  134
C#CC1CCNC1(O)O  157
C#CC(CCN)=C(O)O  204